Calculated reactions (gas phase, electronic energies; reactants and products apart; closed-shell steps only; from a machine-learned potential)

reactant: C[CH:1]1[O:2][C:3](=N)[C:4]1(C)C
product: C[CH:1]=[C:4](C)C.N=[C:3]=[O:2]
bonds: broken C1-O2, C3-C4
barrier: 51.0 ± 0.6 kcal/mol
reaction energy: -1.2 ± 0.6 kcal/mol

reactant: C[CH:1]1[O:2][C:3](=N)[C:4]1(C)C
product: C[C:4](C)=[C:3]=N.C[CH:1]=[O:2]
bonds: broken C1-C4, O2-C3
barrier: 64.4 ± 0.6 kcal/mol
reaction energy: 30.8 ± 0.6 kcal/mol

reactant: CC1C(C)(C)[C:2](=[NH:3])[O:1]1
product: CC(C(C)(C)[C:2]#[N:3])[OH:1]
bonds: broken O1-C2, N3-H4; formed O1-H4
barrier: 67.5 ± 0.6 kcal/mol
reaction energy: -10.8 ± 0.6 kcal/mol

---

reactant: OC[CH:2]([NH2:1])[CH2:3]SS
product: OC/[CH:2]=[CH:3]/SS.[NH3:1]
bonds: broken N1-C2, C3-H4; formed N1-H4
barrier: 59.2 ± 0.5 kcal/mol
reaction energy: 17.3 ± 0.5 kcal/mol

reactant: NC(CO)[CH2:1][S:2][SH:3]
product: NC(CO)[CH:1]=[S:2].[SH2:3]
bonds: broken C1-H4, S2-S3; formed S3-H4
barrier: 69.3 ± 0.6 kcal/mol
reaction energy: 24.2 ± 0.5 kcal/mol

reactant: N[CH:1](CSS)[CH2:2][OH:3]
product: N[C:1](CSS)=[CH2:2].[OH2:3]
bonds: broken C1-H4, C2-O3; formed O3-H4
barrier: 75.6 ± 0.5 kcal/mol
reaction energy: 7.0 ± 0.5 kcal/mol

reactant: N[CH:1](CSS)[CH2:2][OH:3]
product: N[CH2:1]CSS.[CH2:2]=[O:3]
bonds: broken C1-C2, O3-H4; formed C1-H4
barrier: 99.5 ± 0.5 kcal/mol
reaction energy: 21.1 ± 0.5 kcal/mol

---

reactant: CO[C:3]1(C)[NH:4][NH:5]1.ClC1OC[C:2]1=[O:1]
product: CO/[C:3](C)=[N:4]\[NH:5][C@@:2]1([OH:1])CO[C@@H]1Cl
bonds: broken C3-N5, N4-H6; formed O1-H6, C2-N5
barrier: 34.7 ± 0.8 kcal/mol
reaction energy: -35.2 ± 0.8 kcal/mol

---

reactant: CN=[C:2]=CN=[CH2:1]
product: C/N=[C:2]1\C=N[CH2:1]1
bonds: formed C1-C2
barrier: 34.4 ± 0.4 kcal/mol
reaction energy: -3.9 ± 0.4 kcal/mol

reactant: C(=CN=[CH2:1])=[N:2][CH3:3]
product: C(/C=N\[CH2:1][CH3:3])#[N:2]
bonds: broken N2-C3; formed C1-C3
barrier: 49.8 ± 2.0 kcal/mol
reaction energy: -31.0 ± 0.4 kcal/mol

reactant: C[N:4]=C=[CH:3][N:2]=[CH2:1]
product: C[NH:4]C#[CH:3].[CH:1]#[N:2]
bonds: broken C1-H5, N2-C3; formed N4-H5
barrier: 54.3 ± 0.4 kcal/mol
reaction energy: 16.9 ± 0.4 kcal/mol

reactant: C(N=[CH2:1])=[C:2]=N[CH3:3]
product: C(=N/[CH3:1])/[C:2]1=N[CH2:3]1
bonds: broken C3-H4; formed C1-H4, C2-C3
barrier: 64.9 ± 0.4 kcal/mol
reaction energy: 9.4 ± 0.4 kcal/mol

reactant: C=NC=[C:1]=N[CH3:2]
product: C=N/C=[CH:1]\N=[CH2:2]
bonds: broken C2-H3; formed C1-H3
barrier: 74.8 ± 0.4 kcal/mol
reaction energy: -6.8 ± 0.4 kcal/mol

---

reactant: CC([CH:3](O)[N:2](C)C#[CH:1])=[S:4]
product: C/C(=[CH:3]/O)[S:4][CH:1]=C=[N:2]C
bonds: broken N2-C3; formed C1-S4
barrier: 23.9 ± 0.7 kcal/mol
reaction energy: -15.3 ± 0.6 kcal/mol

reactant: CC(=S)[CH:3]([N:2](C)C#[CH:1])[OH:4]
product: CC(=S)[CH:3]=[O:4].C[N:2]=C=[CH2:1]
bonds: broken N2-C3, O4-H5; formed C1-H5
barrier: 36.4 ± 0.6 kcal/mol
reaction energy: 0.3 ± 0.6 kcal/mol

reactant: CN(C#[CH:1])C(O)C(=S)[CH3:2]
product: C[N+](=C=[CH2:1])C(O)C([S-])=[CH2:2]
bonds: broken C2-H3; formed C1-H3
barrier: 37.7 ± 0.6 kcal/mol
reaction energy: 16.5 ± 0.6 kcal/mol

reactant: C#C[N:1](C)[CH:2](C(C)=S)[OH:3]
product: C#C[NH:1]C.CC(=S)[CH:2]=[O:3]
bonds: broken N1-C2, O3-H4; formed N1-H4
barrier: 50.9 ± 0.6 kcal/mol
reaction energy: 16.1 ± 0.6 kcal/mol

---

reactant: C1=C[CH2:3]CO[CH:2]1[NH2:1]
product: C1=[CH:2]OC[CH:3]=C1.[NH3:1]
bonds: broken N1-C2, C3-H4; formed N1-H4
barrier: 55.8 ± 0.5 kcal/mol
reaction energy: 16.6 ± 0.5 kcal/mol

reactant: C1=C[CH:2]([NH2:1])[O:3]CC1
product: C(=C/[CH:2]=[NH:1])/CC[OH:3]
bonds: broken N1-H4, C2-O3; formed O3-H4
barrier: 58.5 ± 0.5 kcal/mol
reaction energy: 9.9 ± 0.5 kcal/mol

reactant: N[CH:1]1C=[CH:2]C[CH2:3][O:4]1
product: N/[CH:1]=C/[CH2:2]C[CH:3]=[O:4]
bonds: broken C1-O4, C3-H5; formed C2-H5
barrier: 64.9 ± 0.5 kcal/mol
reaction energy: 3.6 ± 0.5 kcal/mol

reactant: NC1C=C[CH2:1][CH2:2][O:3]1
product: NC(/C=C\[CH:1]=[CH2:2])[OH:3]
bonds: broken C1-H4, C2-O3; formed O3-H4
barrier: 71.3 ± 0.5 kcal/mol
reaction energy: 11.0 ± 0.5 kcal/mol

reactant: C1C[CH:3]=[CH:2]C([NH2:1])O1
product: C1C[CH2:3][C@@H:2]2[C@H](O1)[NH:1]2
bonds: broken N1-H4; formed N1-C2, C3-H4
barrier: 79.8 ± 0.5 kcal/mol
reaction energy: 15.5 ± 0.5 kcal/mol